[1,5] hydrogen shift: 10 computed examples (electronic energies, gas phase; closed-shell steps only; machine-learned potential, ±0.6 kcal/mol)

barrier, reaction energy in kcal/mol
C=C(F)/C(=C\O)OCCl → C/C(F)=C(\C=O)OCCl: 24, -12
C=C/C(=C\N)C(=C)CC → C=C(CC)/C(C=N)=C/C: 31, 0
C/C=C(/CCS)NS → CC/C(CC[S-])=[NH+]/S: 34, 29
C=C=NC(=C=CO)COC → C#C/N=C(\C=C/O)COC: 40, -16
NC(=O)/C=C\CCO → N/C(O)=C/C=C/CO: 40, 22
[N-]=[N+]=C/C=C\C=O → [N-]=[NH+]/C=C\C=C=O: 46, 36
C=C1N=C(BO)[C@@H](C)[C@@H](C)S1 → CC1=NC(BO)=C(C)C(C)S1: 60, -12
FC#CC1=NCOC1 → FC=C=C1COC=N1: 79, -22
CC(CN)c1ccc(Cl)cc1 → CC(CN)=C1C=CC(Cl)C=C1: 98, 28
[SiH3]/C=C/c1cccs1 → [SiH3]C=C=C1C=CCS1: 104, 29